Isomers by computed energy, kJ/mol (gas phase, electronic energies; best shapes found)

C/C(=C/S(C)(=O)=O)O[Si](C)(C)C  0
C[Si](C)(C)C/C(O)=C/S(C)(=O)=O  72 ± 4
C=C(O)C=S(C)(=O)O[Si](C)(C)C  165 ± 4
C[Si](C)(C)/C=C(\O)C=S(C)(=O)O  274 ± 4

---

CNCC1=C(C=N)O[SiH2]C1=N  0
CN/C=C(/C(=N)[SiH3])C(=O)C=N  103 ± 3
C/N=C/C(=C=N)/C(O)=C\N[SiH3]  127 ± 3

---

CN/C=C(\F)C(C)=O  0
C=NC(C)/C(F)=C\O  67 ± 2
C[C@@H]1N(C)[C@]1(F)C=O  95 ± 2
CNC(C)C(F)=C=O  113 ± 2
CC1C(F)=C(O)N1C  128 ± 2

---

C/C=C(\C=N)C(=N)F  0
CC=C=C/N=C(\N)F  49 ± 2
C/C=C1\C=NC1(N)F  54 ± 2

---

CCN(C(C)=O)C(C)(C)C  0
C=C(O)N(CC)C(C)(C)C  101 ± 3
C=C([O-])[NH+](CC)C(C)(C)C  142 ± 3

---

C/C=C\C(O)=C\c1ccncc1  0
C/C=C\C(O)=C/c1ccncc1  8 ± 4
C=C/C=C(/O)Cc1ccncc1  9 ± 4
C=C[C@@H]1[C@@H](O)[C@H]1c1ccncc1  75 ± 4
C=C=C[C@@]1(O)C[C@@H]2C=CN=C[C@H]21  287 ± 4

---

C/C(C#N)=[NH+]/[S-]  0
CC1(C#N)NS1  9 ± 2
C[C-](C#N)[S+]=N  35 ± 2

---

C=CC1(CCl)C=C(N)CC1  0
CC[C@@]1(CCl)C(=C=N)[C@@H]1C  148 ± 3
CC[C@@]1(CCl)C(=C=N)[C@H]1C  149 ± 3
C=CC(C#CN)(CC)CCl  151 ± 3

---

CC1CN=C(C#N)S1  0
N#CC1=NCCCS1  13 ± 2
C=CCNC(=S)C#N  58 ± 2
CC/C=N\C(=S)C#N  79 ± 2
C=CC/N=C(\S)C#N  106 ± 2
CC1=[S+]C(=C=N)[N-]C1  317 ± 9

---

C#CC1=CPC=C(C)SC1  0
C#C[C@@H]1CSC(=C)[C@@H]2P[C@H]12  13 ± 3
C#CC1CP=CC(=C)SC1  30 ± 3
C#C[C@H](C=S)[C@H]1P[C@H]1C=C  106 ± 3
C#CC1C=[PH]=CC(=C)SC1  161 ± 3